[4+2] cycloaddition: 15 computed examples (gas phase, electronic energies; relative to separate molecules; closed-shell steps only; machine-learned potential)

(barrier, reaction energy; kcal/mol)
- CC1=CC(=O)C=CC1=O.c1ccoc1 → C[C@]12C(=O)C=CC(=O)[C@H]1[C@H]1C=C[C@@H]2O1: 18.9 ± 0.6, -6.3 ± 0.6
- O=C1C=CC(=O)C(Cl)=C1.Oc1ccccc1 → O=C1C=CC(=O)[C@]2(Cl)[C@H]3C=C[C@H](C=C3O)[C@H]12: 30.9 ± 1.1, 3.9 ± 1.1
- C=C/C=C\OC.O=C1C=CC(=O)C(Cl)=C1 → CO[C@H]1C=CC[C@H]2C(=O)C=CC(=O)[C@]21Cl: 19.4 ± 1.1, -36.7 ± 1.1
- C1=CCC=C1.O=C1C=CC(=O)C(Cl)=C1 → O=C1C=CC2=C(Cl)[C@H]1[C@H]1C=CC[C@H]1O2: 52.6 ± 1.0, 32.7 ± 1.0
- C#CC1=CC(=O)C=CC1=O.C=P → O=C1C=CC(=O)C2PCC=C=C12: 10.9 ± 0.8, -27.3 ± 0.8
- CC1=CC(=O)C=CC1=O.c1ccoc1 → CC1=CC2=C[C@H](C1=O)[C@H]1C=CO[C@H]1O2: 64.1 ± 0.6, 47.7 ± 0.6
- C=CC(=C)C.O=CC1=CC(=O)C=CC1=O → CC1=CC[C@H]2C(=O)C=C(C=O)C(=O)[C@H]2C1: 13.4 ± 0.6, -40.9 ± 0.6
- C=CC(=C)C.O=C1C=CC(=O)C(CCl)=C1 → CC1=CC[C@H]2C(=O)C=CC(=O)[C@@]2(CCl)C1: 17.2 ± 1.1, -38.4 ± 1.1
- C=CO.O=C1C=CC(=O)C(Cl)=C1 → O=C1C(Cl)=CC2=C[C@H]1[C@@H](O)CO2: 59.3 ± 0.9, 33.5 ± 0.9
- C=CC=C.O=C1C=CC(=O)C=C1 → O=C1C=CC2(C=C1)CC=CCO2: 25.7 ± 0.5, -17.8 ± 0.5
- C=P.O=C1C=CC(=O)C(c2ccccc2)=C1 → O=C1C=C(c2ccccc2)C2=CC1CPO2: 32.0 ± 2.3, 8.2 ± 1.1
- C=P.O=C1C=CC(=O)C(OC(F)(F)F)=C1 → O=C1C=C(OC(F)(F)F)C2=CC1PCO2: 38.8 ± 1.1, 22.6 ± 1.2
- C=CCC1=CC(=O)C=CC1=O.C=P → C=CCC1=CC2=CC(CPO2)C1=O: 31.8 ± 2.2, 11.0 ± 0.9
- C=CO.CC(=O)C1=CC(=O)C=CC1=O → CC1=C2C(=O)C=CC(=O)[C@H]2C[C@@H](O)O1: 12.2 ± 0.6, -33.5 ± 0.6
- C=CC(=C)C.O=C1C=CC(=O)C(O)=C1 → C=C(C)[C@H]1COC2=C(O)[C@H]1C(=O)C=C2: 64.1 ± 0.6, 47.9 ± 0.6